Computed reactions and their energies (electronic energies, gas phase; products apart; from a machine-learned potential, ±0.016 eV)

Reactant: C=CC(=C=O)C(C)(C)C
Product: CC(C)(C)C1=CCC1=O
Reaction energy: -0.14 eV

Reactant: C=CC(=C=O)C(C)(C)C
Product: C=C(C)C.C=CC#CO
Reaction energy: +2.30 eV

Reactant: C=CC(=C=O)C(C)(C)C
Product: C=C(C)C.C=CC=C=O
Reaction energy: +0.94 eV

Reactant: C=CC(=C=O)C(C)(C)C
Product: C#C.CC(C)(C)C#CO
Reaction energy: +3.04 eV

Reactant: C=CC(=C=O)C(C)(C)C
Product: C=CC(=C=O)CC(C)C
Reaction energy: -0.04 eV